Isomers by computed energy, kcal/mol (gas phase, electronic energies; best shapes found)

C1NNCON1  0.0
C=NNCNO  6.6 ± 0.4
C=NNCON  10.1 ± 0.4
[O-][NH+]1CNNC1  17.3 ± 0.4

O=C(Cl)N=C=S  0.0
O=C(Cl)C#[N+][S-]  35.7 ± 0.4
O=C(Cl)C1=NS1  46.3 ± 0.4
O=C1S/C1=N/Cl  56.9 ± 0.4
O=C=C1SN1Cl  90.3 ± 0.4

[C-]#[N+][C@@H](C)[C@@H](O)S  0.0
C=C/N=C/C(O)S  0.1 ± 0.5
O[C@@H](S)[C@@H]1CC=N1  7.2 ± 0.5

CCC1(Cl)C=NCO1  0.0
C=NC(Cl)C(=O)CC  10.4 ± 0.6
CCC1=C(Cl)NCO1  13.4 ± 0.6
C=[NH+]/C(Cl)=C(\[O-])CC  20.8 ± 0.6
CCC1OC=[NH+][C-]1Cl  46.5 ± 0.6

C/C(N)=N/C(C)(C)Cl  0.0
CC(=N)NC(C)(C)Cl  3.1 ± 0.6
C=C(N)NC(C)(C)Cl  11.4 ± 0.6
C=C([NH3+])[N-]C(C)(C)Cl  50.5 ± 0.6
C=C([NH-])[NH2+]C(C)(C)Cl  53.4 ± 0.6

SC#Cc1ccc[nH]1  0.0
S=C=CC1=NC=CC1  1.1 ± 0.6
S=C=C=C1CC=CN1  8.0 ± 0.6
S=C=C1[C@H]2C=CN[C@@H]12  27.9 ± 0.6

CSC1(C#CO)CNC=N1  0.0
CSC1(C#C[O-])CNC=[NH+]1  2.7 ± 0.7
CSC12CNCN1C2=C=O  6.8 ± 0.7

C=C1C=NNC(S)(Br)CN1  0.0
C=C(S)/C=N\N=C(/Br)CN  6.3 ± 0.7
C=C(Br)/C=N\N=C(/S)CN  6.4 ± 0.7
C=C=C/N=N/C(S)(Br)CN  32.2 ± 0.7
C=C=C[N-]/[N+](CN)=C(/S)Br  58.2 ± 0.7

CO[C@@H]1CN(C)[C@@](C)(N)O1  0.0
COC(O)CN(C)C(C)=N  7.2 ± 0.7
C=C(N)N(C)CC(O)OC  12.9 ± 0.7
C=C([NH-])[NH+](C)CC(O)OC  49.2 ± 0.7

NP(F)N=C=O  0.0
NN1C(=O)P1F  74.6 ± 0.4
[NH2+]=N/C([O-])=P/F  83.6 ± 0.5
[NH2+]=N/C([O-])=P\F  91.0 ± 2.0